Isomers, calculated energies in kcal/mol (gas phase, no zero-point energy; best shapes found; ±0.6 kcal/mol)

isomer,energy
CC(C)=NC(=S)NCF,0.0
C=C(C)NC(=S)NCF,2.2
CC(C)=[NH+]/C([S-])=N/CF,18.9
C=C1CC(S)(NCF)N1,28.5
C=C(C)[NH2+]/C([S-])=N/CF,30.7

---

isomer,energy
C1CSC(NC2CC2)=N1,0.0
C/C=N/C(=S)NC1CC1,5.3
C=CNC(=S)NC1CC1,7.5
C/C=[NH+]\C([S-])=N\C1CC1,29.4
C=C/N=C(\[S-])[NH2+]C1CC1,32.2
C=C[NH2+]/C([S-])=N/C1CC1,37.8

---

isomer,energy
C[C@]12CC[C@@H]3[C@H](C=N1)[C@@H]32,0.0
C=NC1(C)CC=CC1=C,12.2
C=N[C@]1(C)CC[C@@H]2C=C21,62.2

---

isomer,energy
CN(O)C(=S)NCO,0.0
COCONC(N)=S,8.3
COCNC(=S)NO,10.5
COCN/C(S)=N\O,19.7
COC/N=C(/S)NO,26.1
COC/N=C(\[S-])[NH2+]O,30.5